Ring closure (ring of 4), calculated reaction energy and barrier (electronic energies, gas phase; closed-shell steps only; machine-learned potential)

(reaction energy, barrier; kcal/mol)
C=COC/C(C)=C(/C)N=C | C=COCC1(C)CN=C1C | -0.8 ± 0.7 | 38.1 ± 0.7
C=N/C(=C/NC)C(Cl)CC | CC[C@@H](Cl)C1=NC[C@H]1NC | 5.3 ± 0.7 | 32.2 ± 0.7
CC=C=C(N=O)C(C)S | C/C=C1\ON=C1C(C)S | -16.8 ± 0.6 | 28.3 ± 0.6
C=C=C(CC)C(=C=O)N=O | C=C1C(=O)C(N=O)=C1CC | -8.8 ± 2.1 | 22.0 ± 0.7
C=C=C(N)C(=C=O)C(C)C | C=C1C(=O)C(C(C)C)=C1N | -24.8 ± 0.7 | 13.9 ± 0.7
C#CC1=C=C(C)C=N1 | CC1=C2C=C=C2N=C1 | 5.4 ± 2.1 | 39.3 ± 2.1
COC#CC(C)(N)[SiH3] | COC1=[C-]C(C)([SiH3])[NH2+]1 | 41.3 ± 0.6 | 46.8 ± 0.6
C=C(Br)C1=C(C)CN1 | CC12CNC1=C(Br)C2 | 32.6 ± 0.6 | 57.5 ± 0.6
CC(N)=C=C(C)/C(C)=N/N | CC1=C(C)N(N)/C1=C(/C)N | 7.5 ± 0.7 | 34.9 ± 0.7
C=C/C(CF)=C(/O)C(C)CS | C[C@@H](CS)[C@]1(O)CC=C1CF | 11.5 ± 0.8 | 44.0 ± 0.8
C=C(C)/C(N=O)=C(/C)N | CC1=C(N=O)C(C)(N)C1 | 18.6 ± 2.1 | 51.8 ± 0.6
C=C(C=C=O)NC | CNC1=CC(=O)C1 | -6.6 ± 0.5 | 19.8 ± 0.5